Lowest calculated barriers found (gas phase, no zero-point energy; products apart)

reaction, reaction energy, barrier (kJ/mol)
C/C(N)=N\[C@@H]1NCC[C@H]1Cl>>CC(=N)N[C@@H]1NCC[C@H]1Cl  +1 ± 3  213 ± 3
C/C(N)=N\[C@@H]1NCC[C@H]1Cl>>C/C(N)=N\C1=CCCN1.Cl  +56 ± 3  260 ± 3
C/C(N)=N\[C@@H]1NCC[C@H]1Cl>>C[C@H](N)/N=C/[C@H](Cl)CC=N  +82 ± 3  368 ± 3
C/C(N)=N\[C@@H]1NCC[C@H]1Cl>>C.N=C=N[C@@H]1NCC[C@H]1Cl  +84 ± 3  401 ± 3
NC1OCCN1C=C=O>>OC1=CN2CCOC2N1  -41 ± 3  156 ± 3
NC1OCCN1C=C=O>>O=C1CN2CCOC2N1  -160 ± 3  212 ± 3
NC1OCCN1C=C=O>>N=COCCNC=C=O  +24 ± 3  230 ± 3
NC1OCCN1C=C=O>>N=CN(C=C=O)CCO  +2 ± 3  232 ± 3
NC1OCCN1C=C=O>>C#CO.NC1N=CCO1  +159 ± 3  275 ± 3
NC1OCCN1C=C=O>>N=COCC/N=C\C=O  -5 ± 3  276 ± 3
NC1OCCN1C=C=O>>C=COC(N)/N=C/C=O  +13 ± 3  346 ± 3
CC1=NCO[C]1>>C=NC(C)=C=O  -89 ± 2  42 ± 2
CC1=NCO[C]1>>CC1=N[C@@H]2O[C@H]12  +49 ± 2  284 ± 2
CN1CSN1>>C[N+](=N)C[S-]  -14 ± 2  88 ± 8
CN1CSN1>>C=[N+](C)N[S-]  +19 ± 2  116 ± 2
CN1CSN1>>CN1CS1=N  +11 ± 2  137 ± 9
CN1CSN1>>C[N+]12[CH-]S1=N2.[H][H]  +105 ± 2  242 ± 1